Computed reactions and their energies (gas phase, electronic energies)

{
 "reactant": "CC1=CC(=C=N)N1",
 "reactions_kj_mol": [
  {
   "product": "CC(=N)C=C=C=N",
   "reaction_energy": -52,
   "error": 2,
   "type": "ring opening"
  },
  {
   "product": "CC1=CC2(C=N2)N1",
   "reaction_energy": 39,
   "error": 2
  },
  {
   "product": "CC1C=C(C#[NH+])[N-]1",
   "reaction_energy": 192,
   "error": 9,
   "type": "[1,2] hydrogen shift"
  },
  {
   "product": "CC1=CC(C=N)=N1",
   "reaction_energy": 36,
   "error": 2,
   "type": "[1,3] hydrogen shift"
  },
  {
   "product": "C=C1C=C(C=N)N1",
   "reaction_energy": -41,
   "error": 2,
   "type": "[1,5] hydrogen shift"
  }
 ]
}